Calculated reaction energies (gas phase, electronic energies; reactants and products apart; machine-learned potential, ±0.6 kcal/mol)

reactant: CC(=[CH2:1])[N:2](CO)[O:3][CH3:4]
product: CC([CH3:1])=[N:2]CO.[O:3]=[CH2:4]
bonds: broken N2–O3, C4–H5; formed C1–H5
reaction energy: -22.9 kcal/mol

reactant: CO[N:2](C(C)=[CH2:1])[CH2:3][OH:4]
product: CO[N:2]=C(C)[CH3:1].[CH2:3]=[O:4]
bonds: broken N2–C3, O4–H5; formed C1–H5
reaction energy: 5.8 kcal/mol

reactant: C=C(C)[N:1](OC)[CH2:2][OH:3]
product: C=C(C)[NH:1]OC.[CH2:2]=[O:3]
bonds: broken N1–C2, O3–H4; formed N1–H4
reaction energy: 20.7 kcal/mol

reactant: C1=CC1[CH:3]=[O:2].ClC1CC[NH:1]C1
product: Cl[C@H]1CC[N:1]([C@@H:3](C2C=C2)[OH:2])C1
bonds: broken N1–H4; formed N1–C3, H4–O2
reaction energy: -11.4 kcal/mol

reactant: ClC1CC[NH:1]C1.O=[CH:2][CH:3]1C=C1
product: C1=C[CH2:3]1.O=[CH:2][N:1]1CCC(Cl)C1
bonds: broken N1–H4, C2–C3; formed N1–C2, H4–C3
reaction energy: -11.4 kcal/mol